Calculated reactions (electronic energies, gas phase; machine-learned potential)

From CCC1=CCNCN(O)O1
* CCC(=O)CCNCN=O, activation energy 20 ± 1 kcal/mol
* CC/C(O)=C/CNCN=O, activation energy 48 ± 1 kcal/mol
* CCC1=CCNC=NO1.O, activation energy 62 ± 1 kcal/mol
* CC=C=CCNCN(O)O, activation energy 76 ± 1 kcal/mol

---

From OCC1=CSC1
* C=C(C=S)CO, activation energy 28 ± 1 kcal/mol
* C1=CSC1.C=O, activation energy 77 ± 2 kcal/mol
* C#CCO.C=S, activation energy 81 ± 2 kcal/mol

---

From COC(C)(F)OC(S)=C=N
* COC(C)(F)OC([S-])=C=[NH2+], activation energy 39 ± 1 kcal/mol
* COC(C)(O)F.N=C=C=S, activation energy 46 ± 1 kcal/mol
* C=C(F)OC.N=CC(=O)S, activation energy 51 ± 1 kcal/mol
* COC(C)(F)OC(=S)C#N.[H][H], activation energy 55 ± 1 kcal/mol
* C=C(F)OC.N=C=C(O)S, activation energy 62 ± 1 kcal/mol
* CO[C@](C)(F)O[C@@]1(S)C=N1, activation energy 64 ± 1 kcal/mol
* CO[C@](C)(F)O[C@]1(S)C=N1, activation energy 64 ± 1 kcal/mol
* COC(C)=O.N=C=C(F)S, activation energy 69 ± 1 kcal/mol